Computed reactions and their energies (electronic energies, gas phase; reactants and products apart; closed-shell steps only; machine-learned potential, ±2 kJ/mol)

From CP(C)CCl.O=CO
1. CP(C)OC(O)CCl; ΔE = -42 kJ/mol
2. CP(C)C(Cl)C=O.O; ΔE = 45 kJ/mol